Substituent effects on [R]C#C with acetic acid (addition), calculated (electronic energies, gas phase; relative to separate molecules; lowest routes found; ±0.4 kcal/mol)

R = methoxymethyl: C#CCOC.CC(=O)O → C=C(COC)OC(C)=O

barrier, kcal/mol
C#CC(C)(C)C.CC(=O)O → C=C(OC(C)=O)C(C)(C)C: 29.7
C#CCOC.CC(=O)O → C=C(COC)OC(C)=O: 29.9
C#CB(O)O.CC(=O)O → C=C(OC(C)=O)B(O)O: 30.6
C#CC#N.CC(=O)O → C=C(C#N)OC(C)=O: 32.8
C#CC#CC.CC(=O)O → C=C(C#CC)OC(C)=O: 34.1